Calculated barriers for different R in [R]COC(=O)OC with hydroxylamine (electronic energies, gas phase; reactants and products apart; closed-shell steps only; lowest routes found; ±0.03 eV)

R = amino: COC(=O)OCN.NO → COC(=O)NO.NCO

| R | barrier (eV) | reaction energy (eV) |
|---|---|---|
| amino | 1.96 | 0.17 |
| difluoromethyl | 1.76 | -0.01 |
| 2-hydroxyethyl | 1.90 | 0.04 |
| benzyl | 1.68 | 0.08 |
| carboxy | 1.61 | -0.05 |
| fluoromethyl | 1.68 | 0.02 |
| allyl | 1.86 | 0.06 |
| hydroxymethyl | 1.95 | 0.08 |